Calculated reaction path (electronic energies, gas phase; machine-learned potential, ±3 kJ/mol)

C/[N+]([BH2-][C@@H]1O[C@H]1F)=C(\O)C=S → CN1[BH-](C2OC2F)[SH+]C=C1O

20
reactant, positions in Å
B -1.44 0.23 0.14
C -1.19 0.57 -1.41
O -0.18 -0.27 -2.15
C 0.03 1.08 -2.00
F -0.02 1.80 -3.15
H -2.10 -0.77 0.29
H -1.91 1.17 0.72
H -2.06 0.74 -2.04
H 0.91 1.38 -1.43
C 0.60 1.12 1.53
N 0.01 -0.01 0.81
C 0.69 -1.10 0.71
O 1.88 -1.27 1.29
C 0.20 -2.26 -0.05
S 1.01 -3.64 -0.18
H 1.62 1.31 1.19
H -0.00 1.99 1.33
H 0.60 0.93 2.60
H 2.13 -0.49 1.79
H -0.76 -2.10 -0.52

20
transition state, 86 kJ/mol above the reactant
B -1.18 -0.36 0.29
C -1.64 0.68 -0.82
O -1.04 0.50 -2.18
C -0.85 1.68 -1.53
F -1.49 2.76 -2.06
H -1.42 -1.54 -0.30
H -1.87 -0.41 1.27
H -2.71 0.87 -0.91
H 0.17 1.96 -1.29
C 0.77 1.02 1.15
N 0.34 -0.28 0.64
C 1.26 -1.21 0.47
O 2.57 -0.92 0.57
C 0.91 -2.51 0.04
S -0.65 -2.93 0.34
H 1.45 1.54 0.46
H -0.10 1.65 1.29
H 1.27 0.90 2.12
H 2.71 0.02 0.63
H 1.52 -2.97 -0.72

20
product, -90 kJ/mol relative to the reactant
B -0.91 -0.40 0.42
C -1.87 0.41 -0.56
O -1.62 0.25 -2.02
C -1.39 1.47 -1.44
F -2.24 2.46 -1.81
H -0.81 -1.88 -1.58
H -1.33 -0.48 1.55
H -2.93 0.46 -0.36
H -0.37 1.83 -1.45
C 0.95 1.20 1.12
N 0.57 0.01 0.38
C 1.43 -1.03 0.32
O 2.74 -0.86 0.56
C 0.96 -2.27 0.01
S -0.75 -2.25 -0.28
H 1.83 1.69 0.69
H 0.14 1.92 1.05
H 1.13 1.00 2.18
H 2.91 0.05 0.83
H 1.56 -3.15 -0.14

Bond lengths, start to saddle to product (Å; atoms in order): B1–H6 1.20, 1.34, 2.50; B1–S15 4.59, 2.62, 1.99; H6–S15 4.26, 1.71, 1.35